[1,3] hydrogen shift: 15 computed examples (electronic energies, gas phase; closed-shell steps only)

(barrier, reaction energy; kJ/mol)
- C/N=C(/S)C(C)Cl → CNC(=S)C(C)Cl: 108 ± 2, -76 ± 2
- C=C(C(C)=O)N(CC)PCC → C=C(O)C(=C)N(CC)PCC: 287 ± 3, +43 ± 3
- CC1NC(=O)NCO1 → CC1NC(O)=NCO1: 189 ± 2, +44 ± 2
- C/N=C(/F)[BH2-]C1(C)N[NH+]=C1O → C/N=C(/F)[BH2-]C1(C)N[NH2+]C1=O: 240 ± 3, -22 ± 3
- CNC(C)C#CC(=O)C(C)C → CNC(C)C#CC(O)=C(C)C: 305 ± 3, +31 ± 3
- [BH3-]OC(=[OH+])CCC#C → [BH3-][OH+]/C(O)=C\CC#C: 345 ± 2, +128 ± 2
- O[C@@H]1COCN[C@H]1C=S → OC1COCN/C1=C/S: 273 ± 3, +4 ± 3
- CC#CC(=N)/C=C\C → CC#CC(N)=C=CC: 283 ± 2, +71 ± 2
- O=C1NC(F)=NCC1O → OC1=NC(F)=NCC1O: 211 ± 3, +57 ± 3
- C[N+](C)=CC(C)(C)C → C=[N+](C)CC(C)(C)C: 336 ± 3, +14 ± 2
- C=CC(NC)C(C)(C)C → C=[C-]C([NH2+]C)C(C)(C)C: 280 ± 3, +272 ± 3
- [BH3-]OC(=[OH+])CCC#C → BOC(O)CCC#C: 87 ± 2, -75 ± 2
- N#COC1=C(C(=N)O)C1 → N#COC1=C(C(N)=O)C1: 152 ± 3, -44 ± 3
- O=C1C=C2C=C(CS)C1C2 → O=C1CC2=CC1C(CS)=C2: 245 ± 9, +27 ± 3
- CC(=O)OC(=O)C=S(C)(=O)[O-] → C=S([O-])(O)=CC(=O)OC(C)=O: 256 ± 3, +172 ± 3